Computed reactant, transition state and product (electronic energies, gas phase; machine-learned potential, ±0.6 kcal/mol)

C[C@@H]1O[C@@](O)(F)[C@@H]1O → C[C@H](O)[C@@H](O)C(=O)F

Reactant (Å):
C -0.5 -1.4 -1.0
C -0.7 -0.7 0.3
O -1.3 0.6 0.3
C -0.1 1.3 0.6
O 0.4 1.9 -0.5
F -0.3 2.1 1.6
C 0.6 -0.0 0.9
O 1.8 -0.3 0.3
H -1.5 -1.6 -1.4
H 0.0 -2.3 -0.9
H -0.0 -0.7 -1.7
H -1.2 -1.3 1.0
H -0.2 2.5 -0.9
H 0.7 -0.2 2.0
H 1.9 0.3 -0.5

Transition state (Å), 39 kcal/mol above it:
C -0.5 -1.2 -1.1
C -0.7 -0.6 0.2
O -1.3 0.7 0.1
C 0.0 1.4 0.7
O 0.4 2.0 -0.4
F -0.2 2.1 1.8
C 0.6 -0.0 0.9
O 1.8 -0.2 0.3
H -1.4 -1.4 -1.6
H 0.1 -2.2 -1.0
H 0.1 -0.6 -1.8
H -1.3 -1.2 0.9
H -0.7 1.3 -0.7
H 0.7 -0.3 2.0
H 1.9 0.4 -0.4

Product (Å), at -8 kcal/mol:
C -0.4 -1.2 -1.1
C -0.7 -0.5 0.2
O -1.7 0.5 0.0
C 0.5 1.6 0.8
O 1.0 2.2 -0.1
F -0.1 2.1 1.8
C 0.6 0.1 0.8
O 1.8 -0.4 0.2
H -1.4 -1.6 -1.5
H 0.3 -2.0 -1.0
H -0.0 -0.5 -1.8
H -1.2 -1.2 0.9
H -1.6 0.9 -0.8
H 0.6 -0.2 1.9
H 2.0 0.2 -0.5

Changing bonds at start, saddle and product (Å; atoms numbered as listed): O3–C4 1.40, 1.60, 2.56; O5–H13 0.96, 1.30, 2.94; O3–H13 2.45, 1.20, 0.96